Computed reactions, easiest found (gas phase, electronic energies; reactants and products apart; closed-shell steps only; machine-learned potential)

reaction, barrier, reaction energy (kcal/mol)
CCOC1(F)OBCO1 >> CCOC1=[O+]C[BH-](F)O1  24 ± 1  -23 ± 1
CCOC1(F)OBCO1 >> CCOBCOC(=O)F  29 ± 1  -5 ± 1
CCOC1(F)OBCO1 >> C=C.OC1(F)OBCO1  67 ± 1  18 ± 1
CCOC1(F)OBCO1 >> CCOCBOC(=O)F  69 ± 1  6 ± 1
CCOC1(F)OBCO1 >> CO[C@]1(F)OB[C@H](C)O1  70 ± 1  1 ± 1
CC1=C(C=O)C(C)NO1 >> C=C1ONC(C)/C1=C/O  36 ± 1  15 ± 1
CN1N=CSC1Cl >> [C-]#[N+]N(C)C(S)Cl  65 ± 1  40 ± 1
CN1N=CSC1Cl >> C[N+]1=C(Cl)SC[N-]1  65 ± 1  31 ± 1
CN1N=CSC1Cl >> CN1N[C]SC1Cl  69 ± 1  33 ± 1
CN1N=CSC1Cl >> C/N=C/S/C=N\Cl  73 ± 1  20 ± 1
CN1N=CSC1Cl >> C=NC(Cl)SC=N  83 ± 1  7 ± 1
CN1N=CSC1Cl >> CC(Cl)/N=N\C=S  95 ± 1  29 ± 1
CC1=C(CN)PC1 >> C=C(C)C(=P)CN  28 ± 1  5 ± 1
CC1=C(CN)PC1 >> C[C@]12CP1[C@@H]2CN  53 ± 2  1 ± 1
CC1=C(CN)PC1 >> C[C@]12CP1[C@H]2CN  56 ± 2  2 ± 1
CC1=C(CN)PC1 >> C=C1PC=C1C.N  74 ± 1  14 ± 1
CC1=C(CN)PC1 >> C[C@H]1CP[C@@]12CN2  84 ± 1  12 ± 1
CC1=C(CN)PC1 >> CC1=CC(N)PC1  98 ± 1  -16 ± 1
C=N[C@H]1[C@H](C)N1C >> CC1C=NCN1C  44 ± 2  -26 ± 1
C=N[C@H]1[C@H](C)N1C >> C=NC(C)/C=N/C  44 ± 1  -15 ± 1
C=N[C@H]1[C@H](C)N1C >> C=NC(C)[CH-][NH+]=C  48 ± 1  18 ± 1
C=N[C@H]1[C@H](C)N1C >> C=NC/C(C)=N/C  58 ± 1  -14 ± 1
C=N[C@H]1[C@H](C)N1C >> C=CC(N=C)NC  69 ± 1  -6 ± 1
C=N[C@H]1[C@H](C)N1C >> C/N=C\C(C)=N\C  74 ± 1  -13 ± 1
C=C(Cl)C(F)=S.SC1=NOCC1 >> C=C(Cl)C(F)(S)N1OCCC1=S  11 ± 1  -11 ± 1
C=C(Cl)C(F)=S.SC1=NOCC1 >> F/C(S)=C(\Cl)CSC1=NOCC1  14 ± 1  -18 ± 1
C=C(Cl)C(F)=S.SC1=NOCC1 >> FC1=C(Cl)CC2(S)CCON2S1  24 ± 1  -9 ± 1